Easiest reactions found, calculated (electronic energies, gas phase; products apart; machine-learned potential)

Reactions of NSC1(N)CC1(Cl)Cl
* C=C(Cl)C(=N)SN.Cl, barrier 30.5 ± 0.6 kcal/mol; ΔE = -5.5 ± 0.6 kcal/mol  (loss of hydrogen chloride)
* Cl.N=C1CC1(Cl)SN, barrier 62.6 ± 0.6 kcal/mol; ΔE = 22.1 ± 0.6 kcal/mol  (loss of hydrogen chloride)
* N=C1CC1(Cl)Cl.NS, barrier 71.5 ± 0.6 kcal/mol; ΔE = 36.0 ± 0.6 kcal/mol

---

Reactions of C=CSC(C)CC=O
* C/C=C/C=O.CC=S, barrier 42.9 ± 0.6 kcal/mol; ΔE = 16.3 ± 0.6 kcal/mol
* C[C@@H]1C=CO[C@@H](C)S1, barrier 44.2 ± 0.6 kcal/mol; ΔE = -8.7 ± 0.6 kcal/mol
* CC1C=COCCS1, barrier 48.2 ± 0.6 kcal/mol; ΔE = 0.5 ± 0.6 kcal/mol
* C=CCC=O.CC=S, barrier 48.6 ± 0.6 kcal/mol; ΔE = 22.7 ± 0.6 kcal/mol
* C[C@@H]1CC(=O)[C@@H](C)S1, barrier 56.7 ± 0.7 kcal/mol; ΔE = -26.6 ± 0.6 kcal/mol
* C/C=C/C=O.C=CS, barrier 65.9 ± 0.6 kcal/mol; ΔE = 19.0 ± 0.6 kcal/mol
* C=CCC=O.C=CS, barrier 72.0 ± 2.1 kcal/mol; ΔE = 25.5 ± 0.6 kcal/mol
* C=C1S[C@@H](C)C[C@H]1O, barrier 72.3 ± 0.6 kcal/mol; ΔE = -13.9 ± 0.6 kcal/mol